Calculated reactions, lowest barriers found (gas phase, electronic energies; products apart; from a machine-learned potential, ±3 kJ/mol)

Start: CC(=O)Oc1cc[nH]c(=O)c1

| product | barrier (kJ/mol) | reaction energy (kJ/mol) |
|---|---|---|
| CC(=O)Oc1ccnc(O)c1 | 157 | -1 |
| C=C=O.O=C1C=CNC(=O)C1 | 263 | 149 |
| CC(=O)OC1C=C=CC(=O)N1 | 428 | 246 |